Loss of methanol: 6 computed examples (electronic energies, gas phase; relative to separate molecules; closed-shell steps only; machine-learned potential, ±0.7 kcal/mol)

(barrier; kcal/mol)
CN(C)C.COCNC(C)=O>>C=NC(C)=O.CN(C)C.CO  31.3
CO[C@@H](CF)[C@H](C)CBr>>CC(/C=C/F)CBr.CO  75.1
C#CC(OC)(OC)C(N)OC>>C#CC(C=N)(OC)OC.CO  60.0
CC(O)[BH-]1C=[S+]1.CONCF>>CC(O)[BH-]1C=[S+]1.CO.N=CF  68.3
C=[N+](CF)COC>>CO.FC=[N+]1CC1  77.8
COCCN=N>>C=CN=N.CO  66.2